[1,4] hydrogen shift: 10 computed examples (gas phase, no zero-point energy; closed-shell steps only)

reaction energy, barrier in kcal/mol
C=CC=C=C(CC(C)C)NC | C=C/C=C\[C-](CC(C)C)[NH+]=C | 10 ± 1 | 36 ± 1
C=C(O)C(F)(C=O)N=O | C=C([O-])C(F)(C=O)[NH+]=O | 26 ± 2 | 38 ± 2
CN(N)/C(Cl)=C/C(C)(C)Cl | C[N+](=N)[C-](Cl)CC(C)(C)Cl | 8 ± 1 | 41 ± 1
C/C(=C/NS)C(N)N | CC(/C=[NH+]/[S-])C(N)N | -1 ± 1 | 52 ± 1
N/C(=C/O)C(Br)=C=S | N=C(C=[OH+])/C(Br)=C/[S-] | 27 ± 2 | 53 ± 2
C=C(C)C(SS)=C(C)C | C=C(C)C(=S=S)C(C)C | 3 ± 1 | 59 ± 2
C=C(Br)/C(N)=C\N | C/C(Br)=C(\[NH-])C=[NH2+] | 24 ± 2 | 60 ± 1
CO/C(C=N)=C\Cl | C=[O+][C-](C=N)CCl | 35 ± 1 | 61 ± 1
CC(C)(C)[NH2+]CC#N | CC(C)(C)NCC#[NH+] | 25 ± 1 | 67 ± 1
CC/C(Cl)=C(/O)C#N | CC/C(Cl)=C(/[O-])C#[NH+] | 49 ± 1 | 83 ± 1